Calculated reaction energies (electronic energies, gas phase; reactants and products apart; closed-shell steps only; machine-learned potential)

**C1=CCC=C1.[N-]=[N+]=CC(F)F**
* FC(F)[C@H]1N=N[C@@H]2C=CC[C@@H]21, reaction energy -37.5 ± 0.8 kcal/mol
* FC(F)[C@H]1N=N[C@H]2CC=C[C@H]21, reaction energy -37.0 ± 0.8 kcal/mol
* FC(F)[C@H]1N=N[C@H]2C=CC[C@H]21, reaction energy -34.9 ± 0.8 kcal/mol
* FC(F)C#[N+][N-]C1C=CCC1, reaction energy 7.6 ± 0.8 kcal/mol
* [N-]=[N+]1[C@H]2CC=C[C@H]2[C@H]1C(F)F, reaction energy 2.4 ± 0.8 kcal/mol
**C[C@H]1[C@H]2C[C@@]12C.ClC1[CH-][N+]#CO1**
* C=C[C@H](C)/C(C)=C1\N=C[C@H](Cl)O1, reaction energy -100.2 ± 0.9 kcal/mol
**C=C(Br)C1SC1=O**
* C=C(Br)C=S.[C-]#[O+], reaction energy 0.1 ± 0.5 kcal/mol
* S=C1C=C(Br)CO1, reaction energy -16.5 ± 0.5 kcal/mol
* C=C(Br)C(S)=C=O, reaction energy -1.1 ± 0.5 kcal/mol
* C=C(Br)C(=O)C=S, reaction energy 3.7 ± 0.5 kcal/mol
* C=C(Br)C(=S)C=O, reaction energy 1.5 ± 0.5 kcal/mol
**[N-]=[N+]=Cc1cccs1.[N-]=[N+]=N**
* [N-]=[N+]=CC1=C[C@H]2N=NN[C@H]2S1, reaction energy -7.6 ± 0.8 kcal/mol
* [N-]=[N+]=CC1=C[C@H]2NN=N[C@H]2S1, reaction energy -6.4 ± 0.8 kcal/mol
* [N-]=[N+]=CC1(N=[N+]=[N-])CC=CS1, reaction energy 6.1 ± 0.8 kcal/mol
* [N-]=[N+]=C[C@]12NN=N[C@H]1C=CS2, reaction energy -1.9 ± 0.8 kcal/mol
* [N-]=[N+]=NN/N=C/c1cccs1, reaction energy 4.9 ± 0.8 kcal/mol
* [N-]=N/N=N\[NH+]=C/c1cccs1, reaction energy 23.5 ± 0.9 kcal/mol
**C=C=CCCN.CC/C(F)=C\S**
* C=C(CCCN)C(F)(C=S)CC, reaction energy -35.5 ± 0.8 kcal/mol
* CCC(F)(CS)CC#CCCN, reaction energy -29.9 ± 0.8 kcal/mol
* CC[C@H](F)[C@H](S)CC#CCCN, reaction energy -27.4 ± 0.8 kcal/mol
* C=C(CCCN)S/C=C(/F)CC, reaction energy -36.8 ± 0.8 kcal/mol
**C=C/[O+]=[Si-]/OC(Cl)=C=S**
* C=CO[Si]1=C(C(=O)Cl)S1, reaction energy 3.1 ± 0.6 kcal/mol
**C=[N+]=[N-].CN(C)C**
* N#N.[CH2-][N+](C)(C)C, reaction energy -9.6 ± 0.5 kcal/mol
* C#[N+][NH-].CN(C)C, reaction energy 24.0 ± 0.5 kcal/mol
* C=NNCN(C)C, reaction energy -17.1 ± 0.5 kcal/mol
**C=C/C=C(/C)CO**
* C/C=C\C(C)=C\O, reaction energy -2.4 ± 0.3 kcal/mol
* C=C(C)/C=C\CO, reaction energy 2.7 ± 0.3 kcal/mol
* CC1=CCCOC1, reaction energy -10.3 ± 0.3 kcal/mol
* C[C@H]1C=CC[C@H]1O, reaction energy -14.9 ± 0.3 kcal/mol
* C=C[C@H]1[C@@H](C)[C@@H]1O, reaction energy 10.2 ± 0.3 kcal/mol
* C=CCC1(C)CO1, reaction energy 11.5 ± 0.3 kcal/mol
* C/C=C/C1(C)CO1, reaction energy 9.0 ± 0.3 kcal/mol
* C=C/C=C/C.C=O, reaction energy 19.1 ± 0.3 kcal/mol
**CCC1(CF)COCS1**
* CC/C(=C/F)COCS, reaction energy 21.2 ± 0.6 kcal/mol
* CC/C(=C\F)COCS, reaction energy 20.6 ± 0.6 kcal/mol
* CCC1(F)CCOCS1, reaction energy -1.0 ± 0.6 kcal/mol
* FCC1(S)CCCOC1, reaction energy 2.6 ± 0.6 kcal/mol
**CC1(N)CCC(=N)CC1**
* C[C@@]12CC[C@@](N)(CC1)N2, reaction energy -1.1 ± 0.6 kcal/mol
* CC1(N)CC=C(N)CC1, reaction energy 2.4 ± 0.6 kcal/mol
* C=C1CCC(=N)CC1.N, reaction energy 17.5 ± 0.6 kcal/mol
* CCC1(C)CCC(=N)N1, reaction energy -3.3 ± 0.6 kcal/mol
* N[C@@]12CC[C@@](N)(CC1)C2, reaction energy -0.6 ± 0.6 kcal/mol
* CCC(C)(N)CCC#N, reaction energy 4.0 ± 0.6 kcal/mol
* CCC(C)(N)CC=C=N, reaction energy 30.4 ± 0.6 kcal/mol
**C[C@]12OC[C@H]1[C@@H]2O**
* C=CC(O)C(C)=O, reaction energy -38.5 ± 0.3 kcal/mol
* C=C1[C@@H](O)[C@@H]1CO, reaction energy 0.4 ± 0.3 kcal/mol
**C=C(CO)OP.CN1CC[SiH2]1**
* C=C(CO)CCN(C)[SiH2]OP, reaction energy -58.8 ± 0.8 kcal/mol
* CN1CC[Si@H]1[C@](C)(CO)OP, reaction energy -31.5 ± 0.8 kcal/mol
* C=C(CCCN(C)[SiH2]O)OP, reaction energy -63.5 ± 0.8 kcal/mol